Lowest calculated barriers found (electronic energies, gas phase; relative to separate molecules; products apart, ions in contact; closed-shell steps only)

product, barrier, reaction energy (kJ/mol)

Reactions of O=C1CC(Br)=CS1
O=C/C=C(/Br)C=S	241 ± 2	125 ± 2
O=C1CC1(Br)C=S	241 ± 2	209 ± 2  ([1,3] shift of a group)
O=C=CC(Br)C=S	244 ± 2	125 ± 2
O=C=C/C(Br)=C\S	248 ± 2	116 ± 2
Oc1cc(Br)cs1	298 ± 2	19 ± 2  ([1,3] hydrogen shift)
Br.O=C1C=C=CS1	390 ± 2	297 ± 2  (loss of hydrogen bromide)

---

Reactions of CC[C@@H](N)[C@H](F)[C@@H](C)O
CCC(N)/C=C(/C)O.F	243 ± 3	26 ± 3  (loss of hydrogen fluoride)
C=C[C@@H](F)[C@H](N)CC.O	322 ± 3	75 ± 3  (loss of water)
C/C=C/[C@H](F)[C@@H](C)O.N	338 ± 3	69 ± 3  (loss of ammonia)
CC=O.CCC(N)CF	420 ± 3	74 ± 3  (loss of acetaldehyde)
CC.C[C@@H](O)[C@@H](F)C=N	449 ± 3	90 ± 3  (loss of ethane)

---

Reactions of NCN(N)C1=CPC1
C=C(C=P)N(N)CN	126 ± 2	39 ± 2  (ring opening)
C=N.NN=C1CPC1	190 ± 2	65 ± 2
C=N.[NH3+][N-]C1=CPC1	212 ± 2	214 ± 2
NC[NH+](N)C1=C[P-]C1	338 ± 9	205 ± 2  ([1,4] hydrogen shift)
NCN(N)C1C=PC1	347 ± 2	32 ± 2  ([1,3] hydrogen shift)

---

Reactions of CNC(NCO)=C(C)C
C=O.CNC(=N)C(C)C	133 ± 3	28 ± 3  (loss of formaldehyde)
CC1(C)NC1(C)NCO	361 ± 9	28 ± 3

---

Reactions of CN1C=CCNC1
C=NCC/C=N/C	259 ± 2	41 ± 2
C=NC/C=C\NC	276 ± 2	63 ± 2
C=CCN(C)C=N	346 ± 2	13 ± 2
C=CN(C)CN=C	423 ± 9	68 ± 2

---

Reactions of C/C(CN)=N\CO
C=NC(=C)CN.O	234 ± 2	70 ± 2  (loss of water)
CC1(NCO)CN1	238 ± 2	45 ± 2
C/C(=C\N)NCO	265 ± 2	6 ± 2  ([1,3] hydrogen shift)

---

Reactions of O=C1OC2(Br)NP12
O=C=PNC(=O)Br	53 ± 2	-123 ± 2
BrC1=PN1.O=C=O	118 ± 2	12 ± 2  (retro-[2+2] cycloaddition)

---

Reactions of [BH3-]/[O+]=C\C(=O)O
BOC1OC1=O.[H][H]	106 ± 2	50 ± 2  (loss of hydrogen)
BO[C@@H]1O[C@H]1O	107 ± 2	-56 ± 2

---

Reactions of CC1(Cl)C=C1N.C[SiH]1SC1=S
CC1=CC1=[NH2+].C[SiH](Cl)C(=S)[S-]	-31 ± 3	-118 ± 3
C[Si@@H]1SC=C(N)[C@@](C)(Cl)C1=S	205 ± 3	-273 ± 3

---

Reactions of CBC(C)=C=O.N#CC1=NOO1
CB(/N=C/C1=NOO1)C(C)=C=O	90 ± 4	-171 ± 4  (addition)

---

Reactions of COCNCCl
C=NCOC.Cl	124 ± 2	80 ± 2  (loss of hydrogen chloride)
C=NCCl.CO	244 ± 2	74 ± 2  (loss of methanol)
C=O.CNCCl	310 ± 2	53 ± 2  (loss of formaldehyde)

---

Reactions of F[C@@H]1CC[C@@H](Br)C1
Br.FC1C=CCC1	210 ± 2	86 ± 2  (loss of hydrogen bromide)
Br.FC1CC=CC1	225 ± 2	85 ± 2  (loss of hydrogen bromide)
BrC1C=CCC1.F	236 ± 2	52 ± 2  (loss of hydrogen fluoride)
BrC1CC=CC1.F	260 ± 2	59 ± 2  (loss of hydrogen fluoride)
F[C@@H]1CCC[C@H]1Br	278 ± 2	0 ± 2
Br[C@H]1C[C@H]2C[C@H]21.F	383 ± 2	173 ± 2  (loss of hydrogen fluoride)
C=CCC(Br)CF	466 ± 2	82 ± 2